Hydrogen shift, calculated barrier and reaction energy (gas phase, electronic energies; closed-shell steps only; ±0.03 eV)

barrier, reaction energy in eV
- CC(=O)[C@@H]1NCC[C@@H]1C → CC(=O)[C@@H]1[NH2+]C[CH-][C@@H]1C: 3.43, +3.17
- CCOC(=O)N1CCCN1 → CCOC(=O)N1C[CH-]C[NH2+]1: 3.42, +3.10
- FCC1=CC=CSC1 → FCC1=CCC=[S+][CH-]1: 2.34, +1.24
- NC1=CCCN1S → NC1=[N+](S)[CH-]CC1: 2.87, +1.77
- COc1ccc(NC(C)=O)cc1 → COC1=CC/C(=N/C(C)=O)C=C1: 3.57, +1.37
- Nc1ccc(CSSCS)cc1 → N=C1C=CC(CSSCS)=CC1: 3.60, +1.27
- CC1=C(Cl)SSN[Si]12NO2 → CC1=C(Cl)SS[N-][Si]12[NH2+]O2: 2.38, +0.97
- C[C@@H]1[C@H]2C[C@H](N2)N1C → CC1C2[CH-]C(N2)[NH+]1C: 3.11, +2.67
- COCCSSCc1ccc(N)cc1 → COCCSSCC1=CCC(=N)C=C1: 3.53, +1.19
- OB1C=NOCC1 → O[B-]1=CC[OH+]N=C1: 2.61, +2.39